Substituent effects on [R]C(=O)C=CCO, computed (gas phase, electronic energies; closed-shell steps only; lowest routes found)

R = dimethylamino: CN(C)C(=O)/C=C/CO → CN(C)/C(O)=C/C1CO1

| R | barrier (kJ/mol) | reaction energy (kJ/mol) |
|---|---|---|
| H | 143 ± 1 | 63 ± 1 |
| dimethylamino | 207 ± 3 | 118 ± 3 |
| dihydroxyboryl | 212 ± 3 | 52 ± 3 |
| cyanomethyl | 213 ± 3 | 61 ± 3 |
| tert-butyl | 213 ± 2 | 72 ± 2 |
| acetyl | 214 ± 2 | 50 ± 2 |
| carbamoyl | 219 ± 3 | 64 ± 3 |
| difluoromethyl | 220 ± 3 | 62 ± 3 |
| cyclopropyl | 224 ± 2 | 87 ± 2 |
| cyano | 225 ± 2 | 65 ± 2 |
| mercapto | 236 ± 2 | 110 ± 2 |
| trifluoromethoxy | 246 ± 3 | 120 ± 3 |
| methoxy | 247 ± 1 | 143 ± 1 |
| bromo | 250 ± 2 | 115 ± 2 |